Calculated reactions, lowest barriers found (gas phase, electronic energies; relative to separate molecules; products apart, ions in contact; closed-shell steps only; from a machine-learned potential)

Reactions of CN(CO)CO.CNNC=N
→ CNNC(N)OCN(C)CO: energy change -9 ± 1 kcal/mol   barrier 32 ± 1 kcal/mol  (addition)

Reactions of N#CO[C@]12[C]O[C@H]1C2
→ N#COC1=CC1.[C-]#[O+]: energy change -44 ± 1 kcal/mol   barrier 22 ± 2 kcal/mol  (retro-[2+2] cycloaddition)

Reactions of CC(F)C(C)(N)N
→ C=CC(C)(N)N.F: energy change 18 ± 1 kcal/mol   barrier 58 ± 1 kcal/mol  (loss of hydrogen fluoride)
→ CC(=N)C(C)F.N: energy change 14 ± 1 kcal/mol   barrier 59 ± 1 kcal/mol  (loss of ammonia)
→ C[C@H]1N[C@@]1(C)N.F: energy change 26 ± 1 kcal/mol   barrier 66 ± 1 kcal/mol  (loss of hydrogen fluoride)
→ C=C(N)C(C)F.N: energy change 16 ± 1 kcal/mol   barrier 71 ± 1 kcal/mol  (loss of ammonia)
→ CC(C)C(N)(N)F: energy change -8 ± 1 kcal/mol   barrier 72 ± 1 kcal/mol
→ C/C(N)=C(\C)F.N: energy change 16 ± 1 kcal/mol   barrier 76 ± 1 kcal/mol  (loss of ammonia)
→ CC(=N)N.CCF: energy change 12 ± 1 kcal/mol   barrier 86 ± 1 kcal/mol
→ C.CC(F)C(=N)N: energy change 8 ± 1 kcal/mol   barrier 96 ± 1 kcal/mol  (loss of methane)

Reactions of C[C@H]1[C@H](C)N1CN
→ C=N.C[C@@H]1N[C@H]1C: energy change 19 ± 1 kcal/mol   barrier 58 ± 1 kcal/mol
→ CC/C(C)=N/CN: energy change -17 ± 1 kcal/mol   barrier 66 ± 2 kcal/mol

Reactions of C=C=C=NSC.NCC(F)=S
→ CSN=C=CCS/C(F)=C/N: energy change -31 ± 1 kcal/mol   barrier 24 ± 1 kcal/mol  (addition)
→ CSN1C#CCSC1(F)CN: energy change 7 ± 1 kcal/mol   barrier 27 ± 1 kcal/mol  ([4+2] cycloaddition)
→ C#C/C(=N\SC)C(F)(S)CN: energy change -26 ± 1 kcal/mol   barrier 28 ± 1 kcal/mol  (addition)
→ C=C=C/N=[S+]/C.N/C=C(\F)[S-]: energy change 11 ± 2 kcal/mol   barrier 30 ± 1 kcal/mol  (hydrogen transfer between molecules)

Reactions of C1NC2CONN=C12
→ C=O.N=NC1=CNC1: energy change 2 ± 1 kcal/mol   barrier 29 ± 1 kcal/mol  (retro-[4+2] cycloaddition)
→ N=N[C@H]1CN[C@@H]1C=O: energy change -29 ± 1 kcal/mol   barrier 51 ± 1 kcal/mol

Reactions of N[C@]12N=CC[C@H]1O2
→ NC1=[N+]=CCC1[O-]: energy change 15 ± 1 kcal/mol   barrier 21 ± 1 kcal/mol  (ring opening)
→ C=C/N=C(/N)C=O: energy change -7 ± 1 kcal/mol   barrier 30 ± 1 kcal/mol
→ NC1=NC=CC1O: energy change -16 ± 1 kcal/mol   barrier 40 ± 1 kcal/mol
→ N=C1N=CCC1O: energy change -17 ± 1 kcal/mol   barrier 56 ± 1 kcal/mol
→ NC1=NCC=CO1: energy change -19 ± 1 kcal/mol   barrier 57 ± 1 kcal/mol

Reactions of NC(O)(F)SC(=S)Cl
→ N=C(O)F.S=C(S)Cl: energy change 13 ± 1 kcal/mol   barrier 20 ± 1 kcal/mol
→ Cl.NC(=O)F.S=C=S: energy change -19 ± 1 kcal/mol   barrier 21 ± 1 kcal/mol
→ F.NC(=O)SC(=S)Cl: energy change 0 ± 1 kcal/mol   barrier 34 ± 1 kcal/mol  (loss of hydrogen fluoride)

Reactions of CC1(C)C(F)=CCC1O
→ CC1(C)C=CC=C1F.O: energy change 11 ± 1 kcal/mol   barrier 70 ± 1 kcal/mol  (loss of water)
→ C=CC(F)C(C)(C)C=O: energy change 9 ± 1 kcal/mol   barrier 76 ± 1 kcal/mol
→ C.CC1=C(F)C=CC1O: energy change 20 ± 1 kcal/mol   barrier 82 ± 1 kcal/mol  (loss of methane)
→ C/C=C(/F)C(C)(C)C=O: energy change 8 ± 1 kcal/mol   barrier 84 ± 1 kcal/mol
→ CC(C)/C(F)=C\CC=O: energy change 8 ± 1 kcal/mol   barrier 86 ± 1 kcal/mol
→ C[C@]12C[C@@]1(F)CC[C@@H]2O: energy change 7 ± 1 kcal/mol   barrier 87 ± 2 kcal/mol

Reactions of C=C(CCC)C(C)NO
→ C=C(CCC)C(C)=N.O: energy change -31 ± 1 kcal/mol   barrier 60 ± 1 kcal/mol  (loss of water)
→ CCC[C@]12CN1[C@@H]2C.O: energy change 1 ± 1 kcal/mol   barrier 61 ± 1 kcal/mol  (loss of water)

Reactions of C#CC1(C(=O)O)CC1
→ C=C=C1CC1.O=C=O: energy change 6 ± 1 kcal/mol   barrier 49 ± 1 kcal/mol  (loss of carbon dioxide)
→ C#CC1(CC)OC1=O: energy change 22 ± 1 kcal/mol   barrier 64 ± 1 kcal/mol

Reactions of B[C@H](CF)[C@H](C)F
→ BF.C/C=C\CF: energy change -17 ± 1 kcal/mol   barrier 13 ± 1 kcal/mol
→ BF.C=CC(C)F: energy change -20 ± 1 kcal/mol   barrier 15 ± 1 kcal/mol
→ B/C(=C\C)CF.F: energy change 10 ± 1 kcal/mol   barrier 50 ± 1 kcal/mol  (loss of hydrogen fluoride)
→ BC(=C)C(C)F.F: energy change 7 ± 1 kcal/mol   barrier 52 ± 1 kcal/mol  (loss of hydrogen fluoride)